Isomers, calculated energies in kJ/mol (gas phase, no zero-point energy; best shapes found; ±2 kJ/mol)

BrC1=CC=COC1  0
BrC1=COCC=C1  11
C=C/C=C(/Br)C=O  13
BrC1=CC[C@@H]2O[C@H]12  46
Br[C@@H]1[C@H]2C=CO[C@@H]12  58

---

CC(=O)SC(C)C(=O)O  0
C[C@@H]1S[C@@](C)(O)OC1=O  29
CC(=O)OC(=O)C(C)S  37
CC(=S)OC(C)C(=O)O  52
CC(=O)SC(C)=C(O)O  83

---

N#CCCC1=NC1  0
CC(C#N)C1=NC1  10
N#C[C@@H]1C[C@]12CN2  44
N#CC1C=C1CN  59
N#CC1=C(CN)C1  65
N=C1CC=C=NC1  80
N=C=CCC1=NC1  111
N#CCCC1=CN1  138
N=C=CCC1=CN1  252

---

C=C1CCCC1(C)N=C=N  0
C=C(C)/C(C)=C/CNC#N  48
C=CC(C)(N=C=N)C(=C)C  76
C=C1C[C@@H](C)[C@]1(C)N=C=N  81